Loss of hydrogen, calculated (gas phase, no zero-point energy; products apart; closed-shell steps only; from a machine-learned potential, ±1.6 kJ/mol)

(reaction energy; kJ/mol)
C[C@@H](C(=O)[SiH3])[C@H](N)S>>C[C@H]1C(=O)[SiH2]S[C@H]1N.[H][H]  -23
C/C=C(\S)OC>>C=CC(=S)OC.[H][H]  82
C=CC(O)[SiH3]>>C=CC1O[SiH2]1.[H][H]  86
C=CC(N)O>>C=CC(N)=O.[H][H]  27
CC(C)(COCS)N=O>>CC(C)(COC=S)N=O.[H][H]  94
C=CC(O)C(C)(C)C>>C=CC(=O)C(C)(C)C.[H][H]  86